Calculated reactions, lowest barriers found (gas phase, electronic energies; products apart)

From CC(C=N)=C(F)F
1. CC1=CNC1(F)F; activation energy 192 ± 2 kJ/mol; reaction energy 46 ± 2 kJ/mol  (ring closure (ring of 4))
2. C#N.CC=C(F)F; activation energy 435 ± 2 kJ/mol; reaction energy 55 ± 2 kJ/mol  (loss of hydrogen cyanide)

* * *

From N#CO/C=C1/SC1=O
1. O=C([S-])c1coc#[n+]1; activation energy 201 ± 2 kJ/mol; reaction energy 114 ± 9 kJ/mol
2. N#CO[C]C(S)=C=O; activation energy 234 ± 2 kJ/mol; reaction energy 163 ± 2 kJ/mol

* * *

From C=CC(Cl)BSC
1. CSBC/C=C/Cl; activation energy 108 ± 2 kJ/mol; reaction energy -2 ± 2 kJ/mol  ([1,3] shift of a group)
2. C=CCB(Cl)SC; activation energy 118 ± 2 kJ/mol; reaction energy -149 ± 2 kJ/mol
3. CSB1CCC1Cl; activation energy 203 ± 2 kJ/mol; reaction energy -15 ± 2 kJ/mol
4. CSB[C@H]1C[C@@H]1Cl; activation energy 242 ± 9 kJ/mol; reaction energy 12 ± 2 kJ/mol